Computed reactions, easiest found (gas phase, electronic energies; relative to separate molecules; products apart, ions in contact; closed-shell steps only)

From CC/C=C/SNOC

| product | barrier (kcal/mol) | reaction energy (kcal/mol) |
|---|---|---|
| CCC(C=S=N)OC | 53.5 ± 2.1 | -15.8 ± 0.6 |
| C/C=C/C=S.CON | 66.2 ± 0.6 | 9.1 ± 0.6 |

From C=COCP.N/N=N/C(O)F

| product | barrier (kcal/mol) | reaction energy (kcal/mol) |
|---|---|---|
| C[C@@H](OCP)O[C@H](F)/N=N/N | 39.1 ± 0.8 | -17.9 ± 0.8 |
| CC(OCP)N(N)/N=C(\O)F | 46.2 ± 0.8 | -17.1 ± 0.8 |
| C=COCP/N=N/C(O)F.N | 57.5 ± 0.8 | -10.0 ± 0.8 |
| NN(CC(O)OCP)/N=C/F | 74.0 ± 0.8 | -2.7 ± 0.8 |

From CC(F)(F)CN.O[C@@H]1O[C@H]1O

| product | barrier (kcal/mol) | reaction energy (kcal/mol) |
|---|---|---|
| CC(F)(F)CNC(O)C(O)O | 29.2 ± 0.8 | -34.5 ± 0.8 |

From N=CC(N)=C1CC1

| product | barrier (kcal/mol) | reaction energy (kcal/mol) |
|---|---|---|
| [NH-]C(C=[NH2+])=C1CC1 | 35.1 ± 0.5 | 34.0 ± 0.5 |
| N/C=C(/N)C1=CC1 | 49.7 ± 0.5 | 20.4 ± 0.5 |
| C#N.NC=C1CC1 | 102.3 ± 2.1 | 17.1 ± 0.5 |

From C[C@@H]1CN[C@H]([C@H](N)O)C1

| product | barrier (kcal/mol) | reaction energy (kcal/mol) |
|---|---|---|
| C[C@@H]1CN[C@H](C=O)C1.N | 44.6 ± 0.6 | 13.8 ± 0.6 |
| C[C@@H]1CN[C@H](C=N)C1.O | 60.2 ± 0.6 | 16.6 ± 0.6 |

From CC(O)Br.[CH2-][S+](C)C

| product | barrier (kcal/mol) | reaction energy (kcal/mol) |
|---|---|---|
| CC=O.C[S+](C)C.[Br-] | -9.6 ± 0.6 | -35.3 ± 0.7 |

From CC1=C(Cl)PC1.[BH2-]1C=CC=[O+]1

| product | barrier (kcal/mol) | reaction energy (kcal/mol) |
|---|---|---|
| C[C@@]1([C@H]2[BH2-][O+]=CC2)CP=C1Cl | 19.1 ± 0.8 | -13.2 ± 0.8 |
| C[C@@]1([C@H]2C=[O+][BH2-]C2)CP=C1Cl | 19.2 ± 0.8 | -11.2 ± 0.8 |
| C[C@@]1([C@@H]2C=[O+][BH2-]C2)CP=C1Cl | 19.7 ± 0.8 | -11.4 ± 0.8 |

From OC=C=C1CN1.OCCCNF

| product | barrier (kcal/mol) | reaction energy (kcal/mol) |
|---|---|---|
| OC(/C=C1/CN1)OCCCNF | 40.4 ± 0.8 | -35.3 ± 0.8 |

From CCC(C=N)(OC)OCCF

| product | barrier (kcal/mol) | reaction energy (kcal/mol) |
|---|---|---|
| CC/C(=C\N)OC.O=CCF | 51.6 ± 0.8 | 14.9 ± 0.8 |
| CCC(=O)C=N.COCCF | 74.5 ± 0.8 | 7.4 ± 0.8 |
| C/C=C(/C=N)OCCF.CO | 75.0 ± 0.8 | 17.3 ± 0.8 |
| C=CF.CCC(O)(C=N)OC | 76.7 ± 0.8 | 11.1 ± 0.8 |
| C=CC(CN)(OC)OCCF | 81.7 ± 0.8 | 9.7 ± 0.8 |

From CC1=NOC=C(O)C1

| product | barrier (kcal/mol) | reaction energy (kcal/mol) |
|---|---|---|
| C=C(O)C=O.CC#N | 20.9 ± 0.6 | -26.1 ± 0.6 |
| CC1=CC(O)=C[OH+][N-]1 | 54.5 ± 0.6 | 48.7 ± 0.6 |
| CC1=NOCC(=O)C1 | 63.9 ± 0.6 | -8.9 ± 0.6 |
| C=C1CC(O)=CON1 | 69.7 ± 0.6 | 16.0 ± 0.6 |
| CC(C)=NOC=C=O | 94.6 ± 0.6 | 19.7 ± 0.6 |

From BrC12CCNC1=CO2

| product | barrier (kcal/mol) | reaction energy (kcal/mol) |
|---|---|---|
| O=CC1=C(Br)CCN1 | 22.5 ± 0.6 | -45.1 ± 0.6 |
| C#CNCCC(=O)Br | 44.1 ± 0.6 | -18.6 ± 0.6 |
| C=[NH+]/C(=C/[O-])C(=C)Br | 49.7 ± 1.0 | -12.4 ± 0.6 |
| BrC1OC2=C1NCC2 | 52.5 ± 0.6 | 4.6 ± 0.6 |
| BrC1CCN=C=CO1 | 93.7 ± 0.8 | -1.3 ± 0.6 |

From C#CCONC(C)F

| product | barrier (kcal/mol) | reaction energy (kcal/mol) |
|---|---|---|
| C=C=C.CC(F)N=O | 44.6 ± 0.6 | 18.9 ± 0.6 |
| C#CCONC=C.F | 45.3 ± 0.6 | 18.8 ± 0.6 |
| C#CCO/N=C/C.F | 48.6 ± 0.6 | 4.8 ± 0.6 |
| C#CCO.CC(=N)F | 61.8 ± 0.6 | -27.7 ± 0.6 |
| C#CCOC(F)NC | 86.7 ± 0.6 | -31.8 ± 0.6 |